Calculated reactions (gas phase, electronic energies; relative to separate molecules; ±3 kJ/mol)

From C[Si](C)(C)/C=C/O.[CH2-][S+](C)C
→ C[S+](C)C.C[Si](C)(C)/C=C/[O-]: activation energy -14 kJ/mol  (hydrogen transfer between molecules)


From CC[C@H](C)[C@](C)(N)S
→ CC[C@H](C)[C@](C)([NH3+])[S-]: activation energy 129 kJ/mol  ([1,3] hydrogen shift)